Computed reactions, easiest found (electronic energies, gas phase; reactants and products apart; closed-shell steps only)

Reactant: S=C1CCO1
Product: C=C.O=C=S
Reaction energy: -16.9 ± 0.3 kcal/mol
Barrier: 42.7 ± 0.4 kcal/mol

Reactant: S=C1CCO1
Product: C=C=S.C=O
Reaction energy: 28.3 ± 0.4 kcal/mol
Barrier: 56.7 ± 0.4 kcal/mol

Reactant: S=C1CCO1
Product: SC1=CCO1
Reaction energy: 21.8 ± 0.3 kcal/mol
Barrier: 71.4 ± 0.4 kcal/mol

Reactant: S=C1CCO1
Product: OCC=C=S
Reaction energy: 9.2 ± 0.3 kcal/mol
Barrier: 84.9 ± 0.3 kcal/mol

* * *

Reactant: NNCOCS.O=N[C@H]1C[C@@H]1Cl
Product: ClC1CC1.NNCOCSN=O
Reaction energy: -5.8 ± 0.8 kcal/mol
Barrier: 46.9 ± 0.8 kcal/mol

* * *

Reactant: N/C(=C/Cl)CS.S=C1C[C@H]2O[C@@H]12
Product: N/C(=C\S)[C@H](Cl)S[C@@H]1C[C@H]2O[C@H]21
Reaction energy: -22.5 ± 0.8 kcal/mol
Barrier: 22.6 ± 0.8 kcal/mol

Reactant: N/C(=C/Cl)CS.S=C1C[C@H]2O[C@@H]12
Product: N=C(CS)[C@H](Cl)S[C@@H]1C[C@H]2O[C@H]21
Reaction energy: -18.8 ± 0.8 kcal/mol
Barrier: 24.5 ± 0.8 kcal/mol

Reactant: N/C(=C/Cl)CS.S=C1C[C@H]2O[C@@H]12
Product: N/C(=C/Cl)CSC(=S)CC1CO1
Reaction energy: -39.1 ± 0.8 kcal/mol
Barrier: 57.5 ± 0.8 kcal/mol

* * *

Reactant: C=C(Cl)O/C=C(\Br)CC
Product: C/C=C(\Br)[C@H]1O[C@]1(C)Cl
Reaction energy: -4.1 ± 0.6 kcal/mol
Barrier: 61.4 ± 0.6 kcal/mol

Reactant: C=C(Cl)O/C=C(\Br)CC
Product: C#CCl.CCC(Br)C=O
Reaction energy: 28.4 ± 0.6 kcal/mol
Barrier: 68.9 ± 0.6 kcal/mol

* * *

Reactant: CCC1=C(F)CCN1
Product: CCC1=[NH+][CH-]CC1F
Reaction energy: 25.4 ± 0.6 kcal/mol
Barrier: 59.5 ± 0.6 kcal/mol

* * *

Reactant: O=C=C([C@H](F)CO)[C@@H]1CNS1
Product: [O+]#C/C(=C\CN[S-])C(F)CO
Reaction energy: 24.5 ± 2.1 kcal/mol
Barrier: 29.5 ± 2.1 kcal/mol

Reactant: O=C=C([C@H](F)CO)[C@@H]1CNS1
Product: C=N.O=C=C(C=S)C(F)CO
Reaction energy: -0.7 ± 0.8 kcal/mol
Barrier: 55.5 ± 2.1 kcal/mol